Calculated reactions, lowest barriers found (electronic energies, gas phase; products apart; closed-shell steps only; machine-learned potential)

C=CC(CC)/N=C(\C)F

| product | barrier (kcal/mol) | reaction energy (kcal/mol) | kind |
|---|---|---|---|
| C=C(F)N1[C@@H](C)[C@@H]1CC | 46.8 ± 0.7 | +16.6 ± 0.6 |  |
| C/C=C\N=C(/C)F.C=C | 59.2 ± 0.6 | +22.0 ± 0.6 | loss of ethylene |
| C=C.C=C/C=N/C(C)F | 61.4 ± 0.6 | +25.6 ± 0.6 | loss of ethylene |
| C=C/C=C/C.CC(=N)F | 72.5 ± 0.6 | +11.5 ± 0.6 |  |


FC(F)(F)C1C=CNC=C1

| product | barrier (kcal/mol) | reaction energy (kcal/mol) | kind |
|---|---|---|---|
| FC(F)(F)c1ccncc1.[H][H] | 70.2 ± 0.7 | +10.2 ± 0.7 | loss of hydrogen |
| FC(F)(F)[C@@H]1[C@@H]2C=NC[C@@H]21 | 73.3 ± 0.7 | +17.1 ± 0.7 |  |
| FC(F)(F)C1=C[CH-][NH+]=CC1 | 83.5 ± 2.1 | +24.6 ± 0.7 | [1,2] hydrogen shift |
| FC(F)F.c1ccncc1 | 88.0 ± 0.7 | -1.1 ± 0.7 |  |


CC1(OC=S)CC1

| product | barrier (kcal/mol) | reaction energy (kcal/mol) | kind |
|---|---|---|---|
| C=C(C)CSC=O | 44.9 ± 0.5 | -19.2 ± 0.5 |  |
| C=C1CC1.O=CS | 52.1 ± 0.5 | +26.3 ± 0.5 |  |
| CC1=CC1.O=CS | 55.0 ± 0.5 | +37.7 ± 0.5 |  |
| CC1CC1.O=C=S | 74.8 ± 2.1 | -21.3 ± 0.5 |  |
| C[C@@]12C[C@@H]1[C@@H](S)O2 | 90.2 ± 0.5 | +15.5 ± 0.5 |  |